Computed reactions and their energies (gas phase, electronic energies; reactants and products apart; from a machine-learned potential, ±0.7 kcal/mol)

Reactions of C=CC(C#CN)(CS)SC
* C=CC(=C=CN)CS.C=S, ΔE = 20.9 kcal/mol
* C/C=C(/C#CN)CS.C=S, ΔE = 22.1 kcal/mol
* C=CC(=C=CN)SC.C=S, ΔE = 19.1 kcal/mol
* C=CC1=C(SC)C(N)SC1, ΔE = -41.3 kcal/mol
* CS[C@]1(CS)C(=C=N)[C@H]1C, ΔE = -0.8 kcal/mol
* C=CC(=C=C=N)CS.CS, ΔE = 18.7 kcal/mol  (loss of methanethiol)
* C=CC(C=C=N)(CS)SC, ΔE = -10.3 kcal/mol
Reactions of C=C/C=C(/C)S
* CC1C=CCS1, ΔE = -13.1 kcal/mol
* C/C=C/C(C)=S, ΔE = -4.3 kcal/mol  ([1,5] hydrogen shift)
* CC1(S)C=CC1, ΔE = 12.8 kcal/mol  (ring closure (ring of 4))
* CC(=S)C1CC1, ΔE = 4.2 kcal/mol
Reactions of CC(=O)NNC(C)=O.S
* CC(=O)NNC(C)(O)S, ΔE = 3.2 kcal/mol  (addition)
* CC(=O)NN.CC(=O)S, ΔE = 7.8 kcal/mol
* C.CC(=O)NNC(=O)S, ΔE = 1.3 kcal/mol